Computed reactions, easiest found (electronic energies, gas phase; products apart)

reaction, barrier, reaction energy (kcal/mol)
CC1(S)COCO1>>CC(=S)COCO  39 ± 1  +8 ± 1
CC1(S)COCO1>>CC1=COCO1.S  58 ± 1  +21 ± 1
CC1(S)COCO1>>C=C(S)COCO  63 ± 1  +12 ± 1
CC1(S)COCO1>>CC1(OCO)CS1  64 ± 1  +5 ± 1
CC1(S)COCO1>>C/C(S)=C\OCO  74 ± 1  +10 ± 1
CC1(S)COCO1>>COCOC(C)=S  78 ± 1  +4 ± 1
CC1(S)COCO1>>C.S=C1COCO1  90 ± 2  +10 ± 1
C1CC2=C(CO1)CO2>>C=C1COCCC1=O  25 ± 1  -34 ± 1
C1CC2=C(CO1)CO2>>C1#CCOCC1.C=O  64 ± 1  +51 ± 1
C1CC2=C(CO1)CO2>>C=CC1=C(CO)CO1  74 ± 1  0 ± 1
CC(P)C(=O)N(CO)CCl>>C=O.CC(P)/C(O)=N\CCl  32 ± 1  +32 ± 1
CC(P)C(=O)N(CO)CCl>>C[C@@H]1P[C@@]1(O)N(CO)CCl  47 ± 1  +24 ± 1
CC(P)C(=O)N(CO)CCl>>C=O.CC(P)C(=O)NCCl  59 ± 1  +18 ± 1
CC(P)C(=O)N(CO)CCl>>CC=C=O.OCN(P)CCl  63 ± 1  +39 ± 1
C=C=NSC(C)OC>>CC#N.COC(C)=S  29 ± 1  -32 ± 1
C=C=NSC(C)OC>>C=CN=S.C=COC  55 ± 1  +30 ± 2
C=C=NSC(C)OC>>C=C1N=S(C)C(C)O1  65 ± 2  -1 ± 1
C=C=NSC(C)OC>>C=C=NSC=C.CO  75 ± 1  +20 ± 1